Computed reactions and their energies (gas phase, electronic energies; products apart; machine-learned potential, ±0.5 kcal/mol)

Reactions of C=CSC(=C)S

| product | reaction energy (kcal/mol) |
|---|---|
| C=C=S.CC=S | 20 |
| C=C1S[S+]1[CH-]C | 22 |
| C=C[SH+]C(=C)[S-] | 36 |
| C#C.CC(=S)S | 28 |